Calculated relative energies of isomers, kJ/mol (gas phase, no zero-point energy; best shapes found; ±3 kJ/mol)

| isomer | energy |
|---|---|
| CC(Br)C(C)(C)Br | 0 |
| CC[C@@H](Br)[C@@H](C)Br | 7 |
| C[C@@H](Br)[C@H](C)CBr | 13 |
| C[C@@H](Br)C[C@H](C)Br | 13 |

| isomer | energy |
|---|---|
| C/N=C(N)\C=C(\C)NC | 0 |
| C/N=C(\C)CN(C)C=N | 32 |
| C=NC(N)C/C(C)=N/C | 59 |
| C=N/C(C)=C/N(C)CN | 97 |
| C/N=C(\C)[C@H]1[C@H](N)N1C | 114 |
| C/N=C(\C)[C-]1C(N)[NH+]1C | 243 |

| isomer | energy |
|---|---|
| CC(=N)C1=CCC(C)CC1 | 0 |
| C=CCC/C(=C\C)C(C)=N | 96 |
| C=CCCC(C=C)C(C)=N | 120 |
| C=CCC[C@H]1C(C)=N[C@@H]1C | 133 |

| isomer | energy |
|---|---|
| O=C1C=CC([O-])=C(C(F)F)C1F | 0 |
| O=C1C=CC([O-])(F)C(C(F)F)=C1 | 9 |
| O=C1C=CC([O-])(F)C=C1C(F)F | 16 |
| O=C1C=C(C(F)F)C([O-])=CC1F | 28 |

| isomer | energy |
|---|---|
| CN[C@H]1O[C@@H]1CCOBr | 0 |
| OOC(NCBr)C1CC1 | 57 |
| CNC(OOBr)C1CC1 | 204 |

| isomer | energy |
|---|---|
| C=CC(F)CC=N | 0 |
| F[C@H]1C[C@H]2C[C@@H]1N2 | 15 |
| FCCC1CC=N1 | 37 |